Isomers by computed energy, kcal/mol (gas phase, no zero-point energy; best shapes found; ±0.6 kcal/mol)

CC/C(F)=C1\[SiH2]SCS1  0.0
CCC1=C(F)SCS[SiH2]1  3.8
CC/C(=[SiH]/SC)C(F)=S  23.1
[CH2-][S+]1[SiH2]C(CC)=C(F)S1  43.4